Computed reactions and barriers (gas phase, no zero-point energy; products apart; machine-learned potential, ±2 kJ/mol)

CC[C:1]1(F)[O:2][CH2:3][O:4]1>>CC[C:1](F)=[O:4].[O:2]=[CH2:3]
broken C1–O2, C3–O4
activation energy 168 kJ/mol, reaction energy -17 kJ/mol

C[CH2:1][C:2]1([F:3])OCO1>>C[CH:1]=[C:2]1OCO1.[FH:3]
broken C1–H4, C2–F3; formed F3–H4
activation energy 229 kJ/mol, reaction energy 110 kJ/mol

CC[C:1]1([F:2])O[CH2:3]O1>>CC[C:1]1=[O+][CH-:3]O1.[FH:2]
broken C1–F2, C3–H4; formed F2–H4
activation energy 232 kJ/mol, reaction energy 252 kJ/mol